Isomers by computed energy, kJ/mol (gas phase, no zero-point energy; best shapes found; from a machine-learned potential)

C[C@@]1(N)S[C@@]1(Cl)C=O < C=C(N)C(S)(Cl)C=O < N=C1C[C@@H](O)[C@@]1(S)Cl < NC1=C[C@@H](O)[C@@]1(S)Cl < C=C1N[C@@H](O)[C@@]1(S)Cl
0, 15 ± 2, 48 ± 2, 50 ± 2, 57 ± 2

C=C1CN(C(=O)O)C1C < COC1(O)C=C(C)C=N1 < C=C1CN(C(=O)OC)C1 < C=C1CNC1C(=O)OC < C=C1CN2[C@@H]1[C@@]2(O)OC
0, 56 ± 3, 63 ± 3, 94 ± 3, 240 ± 3

C=C(C)/N=C(/C)C(=S)OC < CC=C=NC(C)C(=S)OC < COC(=S)C(C)N=C1CC1 < CO[C@@]1([S-])CCC#[N+][C@@H]1C
0, 46 ± 3, 100 ± 3, 227 ± 9

CNC(=O)CCC(C)C=S < C[C@H]1CC[C@H]2NC[C@]1(S)O2 < CNC(=S)C(C)CCC=O < CN[C@@H]1CC[C@H](C)C(=S)O1 < CNC1CCC(C)=C(S)O1 < CCCCC1OC(=S)N1C < C/N=C\CCC(C)C(O)=S < CCC(C)C(=S)O/C=N\C < CNC(O)CCC(C)=C=S
0, 7 ± 3, 15 ± 3, 33 ± 3, 59 ± 3, 63 ± 3, 64 ± 3, 74 ± 3, 129 ± 3

CCC(/C=C1\CC=N1)SC < CCC(C#CCC=N)SC < CSCC(C)C#CCC=N < CCC(=C=C1CC1N)SC
0, 13 ± 3, 16 ± 3, 89 ± 3

CCC1ONCS1 < C/C=C\SCNO < C/C=C/ONCS
0, 50 ± 2, 76 ± 2

CCC(=S)/C(Cl)=N\S < CCC(=S)/C(Cl)=[NH+]\[S-] < S/N=C(/Cl)C1(S)CC1
0, 36 ± 9, 37 ± 2

C[C@@H]1CP2N[C@H]2O[C@H]1N < C[C@@H](C=N)CP1N[C@H]1O < C[C@H](CP1=CN=1)[C@H](N)O < C[C@@H]1C[P-][NH+]=CO[C@H]1N
0, 36 ± 3, 70 ± 3, 75 ± 3

NOC1=C(S)C(=O)CC1NS < NOCC1CC(=O)C(=S)SN1 < NO[C@@H]1C(=S)C(=O)C[C@H]1NS < O[C@]12C[C@@H](NS)[C@H](ON1)C2=S
0, 31 ± 3, 54 ± 3, 69 ± 3

CC1(CO)NC=CCN1 < COC1CN=C(C)NC1 < C[C@]12CO[C@H](CN1)CN2 < CC1=NCC(CN)OC1
0, 1 ± 3, 3 ± 3, 9 ± 3